Ring closure (ring of 6), calculated barrier (gas phase, electronic energies)

(barrier; eV)
O=C/C=C\c1ccc(C(F)(F)F)cc1 → FC(F)(F)C1=CC2OC=CC=C2C=C1: 1.32 ± 0.04
N=C1CC1SN=C=S → [S-]C1=NSC2CC2=[NH+]1: 1.10 ± 0.03
C=CC(=O)/N=C(/C#N)C=C → C=CC1=NC(C#N)=CCO1: 1.05 ± 0.03
O=C/C=C\c1cccs1 → C1=COC2C=CSC2=C1: 1.30 ± 0.03
O=C/C=C\c1ccc(F)cc1 → FC1=CC2OC=CC=C2C=C1: 1.35 ± 0.03
O=C/C=C\c1ccccc1 → C1=COC2C=CC=CC2=C1: 1.36 ± 0.02